Reactions found by calculation (electronic energies, gas phase; reactants and products apart; ±3 kJ/mol)

reactant: CC(/C=[CH:1]/C(C)C)=[O:2].[NH3:3]
product: C/C(=C/[CH:1](C(C)C)[NH2:3])[OH:2]
bonds: broken N3–H4; formed C1–N3, O2–H4
barrier: 81 kJ/mol
reaction energy: -30 kJ/mol

* * *

reactant: CC(/C=[CH:1]/C=O)=[O:2].[NH3:3]
product: C/C(=C/[CH:1](C=O)[NH2:3])[OH:2]
bonds: broken N3–H4; formed C1–N3, O2–H4
barrier: 84 kJ/mol
reaction energy: -35 kJ/mol

reactant: CC(=O)/C=C/[CH:1]=[O:2].[NH3:3]
product: CC(=O)/C=C/[CH:1]([OH:2])[NH2:3]
bonds: broken N3–H4; formed C1–N3, O2–H4
barrier: 141 kJ/mol
reaction energy: -35 kJ/mol

reactant: C[C:1](/C=C/C=O)=[O:2].[NH3:3]
product: C[C:1](/C=C/C=O)([OH:2])[NH2:3]
bonds: broken N3–H4; formed C1–N3, O2–H4
barrier: 142 kJ/mol
reaction energy: -29 kJ/mol

reactant: CC(=O)/[CH:1]=[CH:2]/C=O.[NH3:3]
product: CC(=O)[CH:1]([CH2:2]C=O)[NH2:3]
bonds: broken N3–H4; formed C1–N3, C2–H4
barrier: 162 kJ/mol
reaction energy: -57 kJ/mol

* * *

reactant: CS(=O)(=O)CC(C=[CH2:1])=[O:2].[NH3:3]
product: CS(=O)(=O)C/C(=C/[CH2:1][NH2:3])[OH:2]
bonds: broken N3–H4; formed C1–N3, O2–H4
barrier: 66 kJ/mol
reaction energy: -47 kJ/mol

reactant: C=C[C:1](CS(C)(=O)=O)=[O:2].[NH3:3]
product: C=C[C:1](CS(C)(=O)=O)([OH:2])[NH2:3]
bonds: broken N3–H4; formed C1–N3, O2–H4
barrier: 137 kJ/mol
reaction energy: -35 kJ/mol

reactant: C=CC(=[O:1])[CH2:2]S(C)(=O)=O.[NH3:3]
product: C=C/C([OH:1])=[CH:2]/S(C)(=O)=O.[NH3:3]
bonds: broken C2–H4, N3–H5; formed O1–H5, H4–N3
barrier: 209 kJ/mol
reaction energy: 6 kJ/mol

reactant: C=CC(=O)C[S:1](C)(=O)=[O:2].[NH3:3]
product: C=CC(=O)C[S:1](C)(=O)([OH:2])[NH2:3]
bonds: broken N3–H4; formed S1–N3, O2–H4
barrier: 252 kJ/mol
reaction energy: 199 kJ/mol

* * *

reactant: CC(=O)/[CH:2]=[CH:1]\C(F)(F)F.c1cc[cH:4]c([NH2:3])c1
product: CC(=O)[C@@H:2]([CH2:1]C(F)(F)F)[C@H:4]1C=CC=CC1=[NH:3]
bonds: broken N3–H5; formed C1–H5, C2–C4
barrier: 161 kJ/mol
reaction energy: -20 kJ/mol